Computed reactions, easiest found (electronic energies, gas phase; relative to separate molecules; products apart, ions in contact)

C=C(N)C(=N)NC
- C=C(N)/C(N)=N\C: ΔE 4.8 ± 0.5 kcal/mol   barrier 49.3 ± 0.5 kcal/mol
- CNC1=NC1(C)N: ΔE 24.8 ± 0.5 kcal/mol   barrier 63.1 ± 0.5 kcal/mol
- CNC(=N)C(C)=N: ΔE -4.8 ± 0.5 kcal/mol   barrier 65.7 ± 0.5 kcal/mol
- C=[NH+]/C([NH-])=C(/C)N: ΔE 43.9 ± 0.5 kcal/mol   barrier 68.5 ± 0.5 kcal/mol
- C=[C-][NH3+].CN=C=N: ΔE 90.5 ± 0.5 kcal/mol   barrier 87.1 ± 0.5 kcal/mol


O[C]C1=NC1
- CC#N.[C-]#[O+]: ΔE -100.2 ± 0.3 kcal/mol   barrier 14.5 ± 0.4 kcal/mol


N=C1CCOC1CN
- C=N.NC1=COCC1: ΔE 29.6 ± 0.6 kcal/mol   barrier 46.6 ± 0.6 kcal/mol
- N=C(/C=C/N)CCO: ΔE 0.1 ± 0.6 kcal/mol   barrier 72.1 ± 0.6 kcal/mol
- C=CC(=N)C(O)CN: ΔE 4.9 ± 0.6 kcal/mol   barrier 75.2 ± 0.6 kcal/mol
- NCC1=C(N)CCO1: ΔE 3.4 ± 0.6 kcal/mol   barrier 79.5 ± 0.6 kcal/mol
- CCOC(C#N)CN: ΔE 1.0 ± 0.6 kcal/mol   barrier 96.7 ± 0.6 kcal/mol
- N#CCCOCCN: ΔE 2.9 ± 0.6 kcal/mol   barrier 97.1 ± 0.6 kcal/mol


O=C(/C=C(\[O-])CC1CO1)C[N+](=O)[O-]
- O=C1C=C(CC2CO2)OC1.O=N[O-]: ΔE 10.1 ± 0.9 kcal/mol   barrier 37.4 ± 0.9 kcal/mol
- O=NCC(=O)[C@H]([O-])C(=O)C[C@H]1CO1: ΔE 20.2 ± 0.9 kcal/mol   barrier 52.0 ± 1.0 kcal/mol
- C=CCC(=O)C([O-])C(=O)C[N+](=O)[O-]: ΔE 10.3 ± 0.9 kcal/mol   barrier 56.8 ± 2.2 kcal/mol


C/C(C=S)=C(\C=O)CS
- CC1=C(C=O)CSC1S: ΔE -18.2 ± 0.7 kcal/mol   barrier 20.7 ± 0.7 kcal/mol
- C=C(C=O)/C(C)=C\SS: ΔE -3.1 ± 0.6 kcal/mol   barrier 27.3 ± 0.7 kcal/mol
- CC(=C/S)/C(C=O)=C\S: ΔE -2.7 ± 0.6 kcal/mol   barrier 29.2 ± 0.6 kcal/mol
- C=C(C=S)/C(=C\O)CS: ΔE 9.9 ± 0.7 kcal/mol   barrier 35.5 ± 0.7 kcal/mol
- CC1=C(C=O)CSSC1: ΔE -20.3 ± 0.7 kcal/mol   barrier 43.6 ± 0.7 kcal/mol
- C[C@H](C=S)[C@@]1(C=O)CS1: ΔE -0.7 ± 0.6 kcal/mol   barrier 57.2 ± 0.6 kcal/mol


C=CCCN=S.O=NC(O)F
- C=CCC/N=[S+]\O[N-]C(O)F: ΔE 10.8 ± 2.2 kcal/mol   barrier 14.5 ± 2.2 kcal/mol
- O/C(F)=N\OCCCCN=S: ΔE -36.1 ± 2.1 kcal/mol   barrier 30.9 ± 2.1 kcal/mol


C=C(CCS)/C(=N\O)NC
- CN/C(N=O)=C(/C)CCS: ΔE 14.9 ± 0.7 kcal/mol   barrier 34.0 ± 0.7 kcal/mol


FC1CCBOC1
- FBOCC1CC1: ΔE -17.3 ± 0.5 kcal/mol   barrier 48.3 ± 0.5 kcal/mol
- BOCC(F)C=C: ΔE 30.8 ± 0.5 kcal/mol   barrier 55.0 ± 0.5 kcal/mol
- B1CC=CCO1.F: ΔE 13.0 ± 0.5 kcal/mol   barrier 61.6 ± 0.5 kcal/mol
- FC1C=[O+][BH2-]CC1: ΔE 45.5 ± 0.5 kcal/mol   barrier 62.9 ± 0.5 kcal/mol
- B1CCC=CO1.F: ΔE 12.8 ± 0.5 kcal/mol   barrier 65.5 ± 0.5 kcal/mol
- FCC1CBOC1: ΔE 3.4 ± 0.5 kcal/mol   barrier 85.9 ± 0.5 kcal/mol
- C=C(F)CCBO: ΔE 7.6 ± 0.5 kcal/mol   barrier 92.0 ± 0.5 kcal/mol